Loss of water: 20 computed examples (gas phase, no zero-point energy; products apart, ions in contact; closed-shell steps only; machine-learned potential)

(barrier, reaction energy; kcal/mol)
CC([O-])(O)CC#N → C/C([O-])=C/C#N.O: 20 ± 1, -13 ± 1
COC(C)(OO)/C(O)=N/O → COC(C)(N=C=O)OO.O: 38 ± 1, -35 ± 1
CCC(O)(O)N(C)C=O → CCC(=O)N(C)C=O.O: 42 ± 1, +1 ± 1
NOCC(=O)C(O)O → NOCC(=O)C=O.O: 46 ± 1, +12 ± 1
O=CC(O)(O)N=S → O.O=CC(=O)N=S: 47 ± 2, +15 ± 2
OPC(CF)CCCl → FCC(=P)CCCl.O: 63 ± 1, +30 ± 1
C[C@@H](F)OC[C@@H](N)O → CC(F)O/C=C/N.O: 68 ± 1, +19 ± 1
N[C@@H]1C[C@@H](O)CN1 → NC1C=CCN1.O: 70 ± 1, +13 ± 1
CCC(O)C#CSC → C/C=C/C#CSC.O: 70 ± 1, +9 ± 1
CCC(F)(CCO)OC=S → C=CC(F)(CC)OC=S.O: 70 ± 1, +13 ± 1
N[C@@H]1C[C@@H](O)CN1 → NC1CC=CN1.O: 72 ± 1, +9 ± 1
C[C@@H](F)[C@@](C)(O)CNO → C=C(CNO)C(C)F.O: 72 ± 1, +19 ± 1
CN(O)C(=O)C1=NC1 → C=NC(=O)C1=NC1.O: 73 ± 1, -10 ± 1
C[C@@H](O)[C@](O)(CN)CCO → C=CC(O)(CN)CCO.O: 73 ± 1, +18 ± 1
CC[C@@H](O)[C@H](S)N=O → C/C=C/C(S)N=O.O: 74 ± 1, +14 ± 1
C/C(O)=N/CC(=N)F → C=C=NCC(=N)F.O: 78 ± 1, +36 ± 1
C[C@@H](O)[C@](O)(CN)CCO → CC(O)/C(=C/CO)CN.O: 79 ± 1, +20 ± 1
C=C(CC)[C@@H](O)[C@H](N)F → C=C(/C=C(/N)F)CC.O: 84 ± 1, +12 ± 1
C=C(O)CCSN → C#CCCSN.O: 85 ± 1, +30 ± 1
CCC(C)/C(O)=C/CN → CCC(C)=C=CCN.O: 91 ± 1, +31 ± 1